[R]C1CC(=O)NC1=O: calculated barriers for 22 substituents R (gas phase, no zero-point energy; closed-shell steps only; lowest routes found; machine-learned potential, ±0.6 kcal/mol)

R = formyl: O=CC1CC(=O)NC1=O → NC(=O)CC(=C=O)C=O

R,barrier relative to R = H / kcal/mol,reaction energy / kcal/mol
silyl,-4,+25
formyl,-3,+22
ethynyl,-3,+29
vinyl,-2,+28
propynyl,-2,+30
2-hydroxyethyl,-1,+33
aminomethyl,-1,+34
ethyl,0,+34
H,0,+33
methyl,0,+34
methylthio,+1,+32
chloro,+1,+37
bromo,+1,+37
chloromethyl,+2,+34
amino,+2,+36
trifluoromethoxy,+2,+37
fluoromethyl,+2,+34
difluoromethyl,+3,+32
cyanomethyl,+4,+34
fluoro,+4,+43
methoxymethyl,+4,+33
acetoxy,+5,+39
(R = H: 86 kcal/mol)